Calculated reactions, lowest barriers found (gas phase, no zero-point energy; closed-shell steps only; from a machine-learned potential, ±0.6 kcal/mol)

product, barrier, reaction energy (kcal/mol)

Reactions of CCC1=CN(C)N(C)[SiH2]1
C=N[SiH2]C(/C=N/C)CC	60.7	-9.4
CCC1=CN(C)[NH+](C)[SiH-]1	69.0	+31.5
C=N[SiH2]/C(=C\NC)CC	70.6	-8.4
[CH2-][N+]1=CC(CC)[SiH2]N1C	77.7	+35.2
CCC(/C=N/C)=[SiH]/NC	83.4	-1.9